Calculated reactions, lowest barriers found (gas phase, electronic energies; ±1.5 kJ/mol)

C[C@]1(O)[C@@H](O)OC1(O)O
→ CC(O)(C(=O)O)C(O)O: Ea = 107 kJ/mol, energy change -95 kJ/mol